Computed reactions and their energies (electronic energies, gas phase; relative to separate molecules; products apart, ions in contact; closed-shell steps only; ±2 kJ/mol)

Reactant: C=CC(C)(N)N.CNC(=S)C=O
Product: C=C[C@@](C)(N)N[C@@](S)(C=O)NC
Reaction energy: 29 kJ/mol

Reactant: C=CC(C)(N)N.CNC(=S)C=O
Product: CNC(=C=O)SC(C)C(C)(N)N
Reaction energy: 15 kJ/mol

Reactant: C=CC(C)(N)N.CNC(=S)C=O
Product: C/N=C(\[S-])C=O.CC(=[NH2+])C(C)N
Reaction energy: 36 kJ/mol

Reactant: C=C1CN=C(C)O1
Product: CC#N.O=C1CC1
Reaction energy: 157 kJ/mol

Reactant: C=C1CN=C(C)O1
Product: C=C=NCC(=C)O
Reaction energy: 133 kJ/mol

Reactant: C=C1CN=C(C)O1
Product: CC1=N[C@@H]2C[C@@H]2O1
Reaction energy: 51 kJ/mol

Reactant: C=C1CN=C(C)O1
Product: C=C/C=N\C(C)=O
Reaction energy: 25 kJ/mol

Reactant: CCOC(S)CO
Product: CCO.OCC=S
Reaction energy: 73 kJ/mol

Reactant: CCOC(S)CO
Product: CCOC(O)CS
Reaction energy: -27 kJ/mol

Reactant: CCOC(S)CO
Product: C=C(S)OCC.O
Reaction energy: 46 kJ/mol

Reactant: CCOC(S)CO
Product: CCO.O/C=C/S
Reaction energy: 71 kJ/mol

Reactant: CCOC(S)CO
Product: CCOCC(O)S
Reaction energy: 6 kJ/mol

Reactant: C=NC(F)C1(C)CC1
Product: C/N=C\F.C=C1CC1
Reaction energy: 146 kJ/mol

Reactant: C=NC(F)C1(C)CC1
Product: C[C@@]12CCN(C1)[C@@H]2F
Reaction energy: -9 kJ/mol

Reactant: C=NC(F)C1(C)CC1
Product: C/N=C\F.CC1=CC1
Reaction energy: 194 kJ/mol

Reactant: C=NC(F)C1(C)CC1
Product: C=NC(F)/C(C)=C\C
Reaction energy: -21 kJ/mol

Reactant: C=NC(F)C1(C)CC1
Product: C=NC(F)C(=C)CC
Reaction energy: -17 kJ/mol

Reactant: C=NC(F)C1(C)CC1
Product: C=N/C(F)=C(/C)CC
Reaction energy: -36 kJ/mol

Reactant: CC(O)=C=C(F)[Si]1(C)C=C1
Product: CC(=O)C#C[Si]1(C)C=C1.F
Reaction energy: -23 kJ/mol

Reactant: CC(O)=C=C(F)[Si]1(C)C=C1
Product: CC(=O)/C=C(/F)[Si]1(C)C=C1
Reaction energy: -111 kJ/mol

Reactant: CC(O)=C=C(F)[Si]1(C)C=C1
Product: C[C@@]1(O)C=C[Si@]2(C)C(F)=C12
Reaction energy: -23 kJ/mol

Reactant: CC(O)=C=C(F)[Si]1(C)C=C1
Product: C=C(O)C1=C(F)[Si@@]2(C)C[C@@H]12
Reaction energy: -26 kJ/mol

Reactant: CC(O)=C=C(F)[Si]1(C)C=C1
Product: C[Si]1=C[C@@H]1[C@](C)(O)C#CF
Reaction energy: 258 kJ/mol

Reactant: CC(O)=C=C(F)[Si]1(C)C=C1
Product: CC1=C=C(F)[Si@@]2(C)C[C@H]2O1
Reaction energy: 32 kJ/mol

Reactant: BC1NC(=O)C1=C=C
Product: C=C=C([BH2-]C=N)C#[O+]
Reaction energy: 75 kJ/mol

Reactant: BC1NC(=O)C1=C=C
Product: C=C1[BH-]2C3[NH+]=C(O)C213
Reaction energy: 104 kJ/mol

Reactant: BC1NC(=O)C1=C=C
Product: BC(=N)C(=C=C)C=O
Reaction energy: 27 kJ/mol